Addition, calculated barrier (electronic energies, gas phase; relative to separate molecules; closed-shell steps only)

(barrier; kcal/mol)
C=CC=C.CC(=O)OC(C)=O | C/C=C\CCC(=O)OC(C)=O | 51.9 ± 2.1
C1=CCC=C1.NCF | FCNC1CC=CC1 | 58.0 ± 0.6
OCCF.c1ccncc1 | OC[C@H](F)[C@@H]1C=CCC=N1 | 71.7 ± 0.7
C=[N+](C)[O-].FCCCl | CN(O)CC(Cl)CF | 41.2 ± 0.6
CC(=O)NCF.c1cc[nH]c1 | C/C(=N/CF)OC1CC=CN1 | 51.9 ± 0.9
C=[N+](C)[O-].N#Cc1ccc(CF)cc1 | CN(O)CC(F)c1ccc(C#N)cc1 | 39.8 ± 1.0